Lowest calculated barriers found (gas phase, electronic energies; reactants and products apart; closed-shell steps only)

{
 "reactant": "CC#CC(C)C.OCCN=C=S",
 "reactions_kcal_mol": [
  {
   "product": "CC(C)=C=C(C)/C(S)=N\\CCO",
   "barrier": 42.8,
   "reaction_energy": -5.2,
   "error": 0.8,
   "type": "addition"
  },
  {
   "product": "C/C=C(/OCCN=C=S)C(C)C",
   "barrier": 51.9,
   "reaction_energy": -28.7,
   "error": 0.8,
   "type": "addition"
  }
 ]
}

{
 "reactant": "CC(=O)C(C)(C)C=O",
 "reactions_kcal_mol": [
  {
   "product": "CC(C)=C(C)O.[C-]#[O+]",
   "barrier": 43.8,
   "reaction_energy": 10.9,
   "error": 0.3,
   "type": "loss of carbon monoxide"
  },
  {
   "product": "C=C(O)C(C)(C)C=O",
   "barrier": 66.3,
   "reaction_energy": 11.1,
   "error": 0.3,
   "type": "[1,3] hydrogen shift"
  },
  {
   "product": "CC(C)=C=O.CC=O",
   "barrier": 68.7,
   "reaction_energy": 29.3,
   "error": 0.3,
   "type": "loss of acetaldehyde"
  }
 ]
}

{
 "reactant": "C=C1C(=O)CC=C=C1N",
 "reactions_kcal_mol": [
  {
   "product": "C=C1C(=N)C=CCC1=O",
   "barrier": 30.3,
   "reaction_energy": -39.7,
   "error": 0.7,
   "type": "[1,3] hydrogen shift"
  }
 ]
}

{
 "reactant": "C[C@H]1O[C@@](O)(F)[C@@H]1O",
 "reactions_kcal_mol": [
  {
   "product": "C[C@H]1OC(=O)[C@@H]1O.F",
   "barrier": 34.4,
   "reaction_energy": 2.0,
   "error": 0.6,
   "type": "loss of hydrogen fluoride"
  },
  {
   "product": "C[C@@H](O)[C@@H](O)C(=O)F",
   "barrier": 40.0,
   "reaction_energy": -14.9,
   "error": 0.6
  },
  {
   "product": "C/C=C/O.O=C(O)F",
   "barrier": 50.5,
   "reaction_energy": -3.0,
   "error": 0.6,
   "type": "retro-[2+2] cycloaddition"
  },
  {
   "product": "CC1OC(O)=C1O.F",
   "barrier": 60.0,
   "reaction_energy": 36.4,
   "error": 0.6,
   "type": "loss of hydrogen fluoride"
  },
  {
   "product": "CC=O.O/C=C(\\O)F",
   "barrier": 67.5,
   "reaction_energy": 26.1,
   "error": 0.6,
   "type": "retro-[2+2] cycloaddition"
  }
 ]
}

{
 "reactant": "CNCN(CN=N)NC",
 "reactions_kcal_mol": [
  {
   "product": "C[N-]N(CN=[NH2+])CNC",
   "barrier": 38.5,
   "reaction_energy": 27.3,
   "error": 0.7,
   "type": "[1,5] hydrogen shift"
  },
  {
   "product": "C/N=N\\CNC.C=NN",
   "barrier": 54.3,
   "reaction_energy": 16.2,
   "error": 0.7
  },
  {
   "product": "CN.CNC/N=C/N=N",
   "barrier": 56.9,
   "reaction_energy": -5.6,
   "error": 0.6,
   "type": "loss of methylamine"
  },
  {
   "product": "CNN1CNNN(C)C1",
   "barrier": 65.1,
   "reaction_energy": 8.0,
   "error": 0.7
  }
 ]
}

{
 "reactant": "COCN1CC1OC",
 "reactions_kcal_mol": [
  {
   "product": "C=NC(COC)OC",
   "barrier": 59.8,
   "reaction_energy": -10.9,
   "error": 0.6
  },
  {
   "product": "COC/N=C(\\C)OC",
   "barrier": 61.5,
   "reaction_energy": -29.7,
   "error": 2.1
  },
  {
   "product": "COC/N=C(/C)OC",
   "barrier": 64.4,
   "reaction_energy": -25.8,
   "error": 2.1
  },
  {
   "product": "C=NC(C)OC.C=O",
   "barrier": 68.4,
   "reaction_energy": -5.0,
   "error": 0.6,
   "type": "loss of formaldehyde"
  },
  {
   "product": "CO/C=N/C(C)OC",
   "barrier": 73.7,
   "reaction_energy": -30.4,
   "error": 2.1
  },
  {
   "product": "CO.COCN1C=C1",
   "barrier": 86.2,
   "reaction_energy": 60.1,
   "error": 0.6,
   "type": "loss of methanol"
  }
 ]
}

{
 "reactant": "CCC1=CON1C",
 "reactions_kcal_mol": [
  {
   "product": "CC/C(C=O)=N\\C",
   "barrier": 19.2,
   "reaction_energy": -56.3,
   "error": 0.5,
   "type": "ring opening"
  },
  {
   "product": "CC/C(C=O)=N/C",
   "barrier": 23.9,
   "reaction_energy": -51.5,
   "error": 2.1,
   "type": "ring opening"
  }
 ]
}

{
 "reactant": "C#C[C@]1(C)[C@H](Cl)N1CC",
 "reactions_kcal_mol": [
  {
   "product": "C=C=C(C)C(Cl)/N=C/C",
   "barrier": 33.7,
   "reaction_energy": -19.9,
   "error": 0.6
  },
  {
   "product": "C#C[C-](C)/[N+](=C/Cl)CC",
   "barrier": 36.2,
   "reaction_energy": 15.0,
   "error": 0.7,
   "type": "ring opening"
  },
  {
   "product": "C=C=C(C)C(Cl)/N=C\\C",
   "barrier": 38.4,
   "reaction_energy": -17.0,
   "error": 0.6
  },
  {
   "product": "C#CC(C)(Cl)/C=N/CC",
   "barrier": 44.7,
   "reaction_energy": -14.0,
   "error": 2.1
  },
  {
   "product": "C#CC(C)(CCl)/N=C/C",
   "barrier": 63.8,
   "reaction_energy": -17.8,
   "error": 2.1
  },
  {
   "product": "C#C[C@@]1(C)N[C@H]1Cl.C=C",
   "barrier": 80.5,
   "reaction_energy": 22.5,
   "error": 0.6,
   "type": "loss of ethylene"
  }
 ]
}